Addition, calculated (gas phase, electronic energies; relative to separate molecules; closed-shell steps only)

(reaction energy; kcal/mol)
C=CC/C=C/O.P → C=CCCC(O)P: -20.2 ± 0.5
COC/C=C/O.c1cc[nH]c1 → COCC(CO)c1cc[nH]c1: -23.9 ± 0.8
C=CO.COC(=O)/C=C/O → COC(=O)[C@H](C=O)[C@@H](C)O: -27.5 ± 0.4
CC(=O)/C=C/O.c1cc[nH]c1 → CC(O)(/C=C/O)n1cccc1: -4.5 ± 0.8
CS.O/C=C\O → CSC(O)CO: -21.8 ± 0.4
F.O/C=C\Cl → OC(F)CCl: -17.5 ± 0.3
O/C=C\C(F)F.O=CO → O=COC(O)CC(F)F: -19.6 ± 0.6
CN.O/C=C\[SiH3] → NCC(O)C[SiH3]: -23.3 ± 0.4
O/C=C/C(F)F.[N-]=[N+]=N → N/N=N\C(C=O)C(F)F: -11.3 ± 0.6
CC(=O)C/C=C/O.N → CC(N)(O)C/C=C/O: -8.0 ± 0.6
C=C=C=C(C)S.OCOC=S → C=C=C=C(C)SC(S)OCO: -6.6 ± 0.8
C=CC/C=C/O.F → C=CCCC(O)F: -20.5 ± 0.5
F.O/C=C/[SiH3] → OC(F)C[SiH3]: -16.1 ± 0.3
COC/C=C/O.c1ccoc1 → COC[C@H](C=O)[C@H]1C=COC1: -12.1 ± 0.4
C#C/C=C\O.C#N → C#CC(C=N)C=O: -7.7 ± 0.5
NCC1C=NO1.NCN=C=O → N/C=N\C(=O)N1CC(CN)O1: -24.8 ± 0.8
O/C=C/B(O)O.[SiH4] → OCC([SiH3])B(O)O: -25.3 ± 0.5
C=C(C)/C=C/O.c1ccncc1 → C=C(C)/C=C(/O)C1C=CCC=N1: 9.2 ± 0.8
COC(=O)/C=C/O.CS → COC(=O)C(CO)SC: -16.9 ± 0.6
C=CO.Oc1ccccc1 → O=CCC1C=CC(O)=CC1: 2.1 ± 0.4
CC(N)=C=C=S.COC1CCN1 → CO[C@H]1CCN1[C@](C)(N)C=C=S: -18.5 ± 0.8
Br.O/C=C/CCO → OCCC(Br)CO: -20.0 ± 0.5
CO/C=C/O.c1ccncc1 → CO[C@H](C=O)[C@H]1C=CC=CN1: -2.7 ± 0.8